Lowest calculated barriers found (electronic energies, gas phase; products apart; machine-learned potential)

Reactions of C/N=C(\C=S)CS

| product | reaction energy (kJ/mol) | barrier (kJ/mol) | kind |
|---|---|---|---|
| CNC1(C=S)CS1 | 0 ± 2 | 114 ± 9 |  |
| C=N/C(=C\S)CS | -2 ± 2 | 114 ± 2 | [1,5] hydrogen shift |
| C/N=C1/CSC1S | -16 ± 2 | 152 ± 2 |  |
| CN=C1CSSC1 | -87 ± 2 | 188 ± 2 |  |
| CN/C(C=S)=C\S | -27 ± 2 | 260 ± 2 | [1,3] hydrogen shift |
| C=NC(=C)C=S.S | 77 ± 2 | 269 ± 2 | loss of hydrogen sulfide |

Reactions of COC/C(=C/N)[S+]1[BH2-]S1

| product | reaction energy (kJ/mol) | barrier (kJ/mol) | kind |
|---|---|---|---|
| BSS/C(=C\N)COC | -5 ± 3 | 48 ± 3 | ring opening |
| C=C(CN)[S+]1[BH2-]S1.C=O | 74 ± 3 | 218 ± 3 | loss of formaldehyde |
| C=C(C=N)[S+]1[BH2-]S1.CO | 79 ± 3 | 326 ± 3 | loss of methanol |